Calculated reactions, lowest barriers found (gas phase, no zero-point energy)

reaction, reaction energy, barrier (kcal/mol)
CC1=C(Cl)[C@]2(Br)C[C@H]1C2 >> C[C@@]12C[C@@H]1CC(Br)=C2Cl  -15.9 ± 0.6  38.9 ± 2.1